Easiest computed reactions found for CC(C)(C)c1ccco1, by partner (electronic energies, gas phase; relative to separate molecules; machine-learned potential, ±0.03 eV)

| partner | products | barrier (eV) | reaction energy (eV) |
|---|---|---|---|
| phosphine | CC(C)(C)[C@H]1C=C[C@H](P)O1 | 1.84 | -0.10 |
| cyclopentadiene | CC(C)(C)[C@]12C=C[C@H](O1)[C@H]1C=CC[C@H]12 | 1.09 | -0.41 |
| hydrogen bromide | CC(C)(C)C1(Br)C=CCO1 | 0.69 | -0.13 |
| formonitrile oxide | CC(C)(C/C=N\O)c1ccco1 | 2.07 | -1.46 |
| silane | CC(C)(C)[C@H]1C=C[C@H]([SiH3])O1 | 1.60 | -0.23 |
| methylborane | CBC1CC=C(C(C)(C)C)O1 | 0.23 | -0.68 |
| boron trifluoride | CC(C)(C)[C@]1(F)OC=C[C@H]1B(F)F | 1.54 | 1.22 |